[1,2] shift of a group, calculated barrier and reaction energy (gas phase, no zero-point energy; closed-shell steps only; machine-learned potential)

barrier, reaction energy in kJ/mol
- FCC1(Br)CS1 → FC[C-]1C[S+]1Br: 221 ± 2, +149 ± 2
- CS(=O)c1cc([N+](=O)[O-])on1 → CS(=O)c1cc(ON=O)on1: 251 ± 3, -36 ± 3
- CC#Cc1cc([N+](=O)[O-])on1 → CC#Cc1cc(ON=O)on1: 253 ± 3, -30 ± 3
- Cc1cc([N+](=O)[O-])no1 → Cc1cc(ON=O)no1: 257 ± 3, -20 ± 3
- C=C=C=C1NSCCN1C → C=C=C=C1N(C)CC[NH+]1[S-]: 266 ± 9, +75 ± 3
- CC(C)=NCC(N)PN → CC(C)=NCC=[PH](N)N: 317 ± 3, +47 ± 3